Computed reactions, easiest found (gas phase, no zero-point energy; reactants and products apart; closed-shell steps only)

reaction, reaction energy, barrier (eV)
C1CC2N=C2N1.FC(CS)N=S -> FC(CSNC1=CCCN1)N=S | -2.63 ± 0.09 | 0.74 ± 0.09
C1CSSC1.OC12CN1N2 -> C1CSSC1.O=C1CNN1 | -1.78 ± 0.03 | 1.37 ± 0.03
CC(=S)C(C)C(=N)C=O -> C=C1S[C@H](O)C(=N)[C@H]1C | -0.26 ± 0.03 | 1.61 ± 0.03
CC(=S)C(C)C(=N)C=O -> CC(=S)C(C)[C]N.[C-]#[O+] | 1.53 ± 0.03 | 2.68 ± 0.03
CC(=S)C(C)C(=N)C=O -> C=C(S)C(C)C(=N)C=O | 0.23 ± 0.03 | 2.69 ± 0.03
CC(=S)C(C)C(=N)C=O -> C[C@H]1C2=CO[C@]1(C)SN2 | 2.48 ± 0.03 | 2.69 ± 0.03
CC(=S)C(C)C(=N)C=O -> C=C1SOCC(=N)C1C | 0.60 ± 0.03 | 2.83 ± 0.03
CC(=S)C(C)C(=N)C=O -> C/C=C(/N)C=O.C=C=S | 1.25 ± 0.03 | 3.02 ± 0.03
CC(=S)C(C)C(=N)C=O -> C=C1SN[C@H](C=O)[C@H]1C | 0.14 ± 0.03 | 3.26 ± 0.09
CC(=S)C(C)C(=N)C=O -> CC1=C(C)C(=N)COS1 | 0.21 ± 0.03 | 3.36 ± 0.03
COC(C)(C[SiH3])CCS -> C=C(C)CCS.CO[SiH3] | -0.28 ± 0.03 | 1.45 ± 0.03
COC(C)(C[SiH3])CCS -> C/C(=C/[SiH3])CCS.CO | 0.68 ± 0.03 | 2.63 ± 0.03
COC(C)(C[SiH3])CCS -> C=C(C[SiH3])CCS.CO | 0.74 ± 0.03 | 2.78 ± 0.03
COC(C)(C[SiH3])CCS -> C=CC(C)(C[SiH3])OC.S | 0.87 ± 0.03 | 3.23 ± 0.03
COC(C)(C[SiH3])CCS -> C=S.COC(C)(C)C[SiH3] | 1.09 ± 0.03 | 3.81 ± 0.09
COC(C)(C[SiH3])CCS -> COC(C)(CCS)[SiH2]C | -0.17 ± 0.03 | 4.27 ± 0.03
CN(O)C1=C=NCCC1 -> C/N=C1\CCCN=C1O | -3.81 ± 0.03 | 1.10 ± 0.09
CN(O)C1=C=NCCC1 -> CC1=NCCC/C1=N\O | -2.63 ± 0.03 | 2.12 ± 0.04
CN(O)C1=C=NCCC1 -> C=C.C=NC#CN(C)O | 1.51 ± 0.03 | 2.38 ± 0.03
CONC(C)(O)CN -> C=C(CN)NOC.O | 0.91 ± 0.02 | 2.23 ± 0.02
CONC(C)(O)CN -> CO/N=C(/C)CN.O | 0.30 ± 0.02 | 2.51 ± 0.02
CONC(C)(O)CN -> CNC(=O)CN.CO | -1.44 ± 0.02 | 2.73 ± 0.02
CONC(C)(O)CN -> CC(=O)CN.CON | 0.67 ± 0.02 | 3.18 ± 0.02
CONC(C)(O)CN -> C.CONC(=O)CN | 0.16 ± 0.02 | 3.64 ± 0.02
C[C@H]1COC[C@H](OC=S)O1 -> CC1COCCO1.O=C=S | -0.76 ± 0.03 | 2.42 ± 0.03
C[C@H]1COC[C@H](OC=S)O1 -> CC(COCC=O)OC=S | 0.39 ± 0.03 | 2.61 ± 0.03
C[C@H]1COC[C@H](OC=S)O1 -> C=CCOCC(O)OC=S | 0.64 ± 0.03 | 3.16 ± 0.03
C[C@H]1COC[C@H](OC=S)O1 -> C/C=C\OCC(O)OC=S | 0.57 ± 0.03 | 3.62 ± 0.03
C[C@H]1COC[C@H](OC=S)O1 -> CC(O)CO/C=C/OC=S | 0.73 ± 0.03 | 3.92 ± 0.03
C[C@H]1COC[C@H](OC=S)O1 -> C[C@H](OC=S)O[C@@H](C)C=O | -0.06 ± 0.03 | 4.10 ± 0.09
N[C@]12CCO[C@H]1N2 -> N=C1CCOC1N | -0.91 ± 0.02 | 1.71 ± 0.02
N[C@]12CCO[C@H]1N2 -> NC1=CCOC1N | -0.90 ± 0.02 | 2.07 ± 0.02
N[C@]12CCO[C@H]1N2 -> NC1=[NH+][CH-]OCC1 | 1.06 ± 0.02 | 2.38 ± 0.09
N[C@]12CCO[C@H]1N2 -> NC1(CCO)C=N1 | 0.61 ± 0.02 | 2.60 ± 0.02
CCC1(C#N)COC1=S -> C=C(C#N)CC.O=C=S | -0.97 ± 0.03 | 1.80 ± 0.03
CCC1(C#N)COC1=S -> C=O.CCC(=C=S)C#N | 1.14 ± 0.03 | 2.41 ± 0.09
CCC1(C#N)COC1=S -> C=C.N#CC1=C(S)OC1 | 1.89 ± 0.03 | 2.71 ± 0.03
CCC1(C#N)COC1=S -> C=C.N=C=C1COC1=S | 2.69 ± 0.03 | 3.03 ± 0.03
CC[C@H]1C(=O)[C@@H]1N=S -> CC/C=C/N=S.[C-]#[O+] | -1.00 ± 0.09 | 0.35 ± 0.09
CC[C@H]1C(=O)[C@@H]1N=S -> CC/C=C1\C=NSO1 | -1.66 ± 0.09 | 0.92 ± 0.09
CC#CO/C(C)=C1/CN1C -> C=C1O/C(=C/C)C12CN2C | -1.36 ± 0.03 | 2.40 ± 0.09
CC#CO/C(C)=C1/CN1C -> [CH2-][N+]1=C(C(C)OC#CC)C1 | 1.26 ± 0.03 | 2.55 ± 0.03
CC#CO/C(C)=C1/CN1C -> C=C=C1CN1C.CC#CO | 1.33 ± 0.03 | 3.06 ± 0.03
CC#CO/C(C)=C1/CN1C -> CC#CC1(C(C)=O)CN1C | -1.80 ± 0.03 | 3.54 ± 0.09
CCC1CCN(C=O)CO1 -> CCC(CCN=C=O)OC | 0.51 ± 0.03 | 3.80 ± 0.03
CCC1CCN(C=O)CO1 -> C=CC(CC)OC/N=C/O | 1.30 ± 0.03 | 3.91 ± 0.03
CCC1CCN(C=O)CO1 -> CCCCCN(C=O)C=O | -0.34 ± 0.03 | 3.98 ± 0.09
CCC1CCN(C=O)CO1 -> C=O.CCC1CC=NCO1 | 1.70 ± 0.03 | 4.02 ± 0.03
CCC1CCN(C=O)CO1 -> C=CC(CC)OCNC=O | 0.80 ± 0.03 | 4.44 ± 0.03
CCC1CCN(C=O)CO1 -> C/C=C/OCN(C=O)CC | 0.85 ± 0.03 | 4.99 ± 0.03